Calculated reactions and barriers (gas phase, electronic energies; relative to separate molecules; ±0.04 eV)

BrC1C[CH:4]=[CH:3]1.C(C1=[N:2]NCC1)=[O:1] → Br[C@H]1C[C@@H:4]2[N:2]3NCCC3=C[O:1][C@H:3]12 ([4+2] cycloaddition): formed O1–C3, N2–C4; barrier 1.53 eV, ΔE = -0.56 eV